Easiest reactions found, calculated (gas phase, no zero-point energy; products apart; ±1.5 kJ/mol)

Reactions of C[C@H]1C[C@]1(C=O)C(=O)O
- C=CC/C(=C\O)C(=O)O: barrier 136 kJ/mol; energy change +7 kJ/mol
- CC1C/C1=C\O.O=C=O: barrier 156 kJ/mol; energy change +74 kJ/mol
- C/C=C\C(=C/O)C(=O)O: barrier 216 kJ/mol; energy change -5 kJ/mol